Lowest calculated barriers found (gas phase, electronic energies; products apart; from a machine-learned potential, ±0.5 kcal/mol)

reaction, barrier, reaction energy (kcal/mol)
[BH3-]O/C(CO)=[S+]\C -> BO/C(=C/O)SC.[H][H] | 31.2 | 4.5
[BH3-]O/C(CO)=[S+]\C -> [BH3-]O/C(C=O)=[S+]\C.[H][H] | 96.0 | 33.3